Lowest calculated barriers found (gas phase, no zero-point energy; relative to separate molecules; products apart, ions in contact; closed-shell steps only; machine-learned potential)

**C[C@@H](CCl)[C@H](N)CO**

| product | barrier (kcal/mol) | reaction energy (kcal/mol) | kind |
|---|---|---|---|
| C=C(C)C(N)CO.Cl | 58.9 ± 0.6 | +15.7 ± 0.6 | loss of hydrogen chloride |
| C=C(C)C([NH3+])CO.[Cl-] | 64.7 ± 0.6 | +4.5 ± 0.6 | loss of chloride |
| C=C(N)C(C)CCl.O | 73.6 ± 0.6 | +6.0 ± 0.6 | loss of water |
| CC(C)C(N)C=O.Cl | 75.5 ± 0.6 | +5.8 ± 0.6 | loss of hydrogen chloride |
| C=O.CC(CN)CCl | 100.2 ± 0.6 | +19.7 ± 0.6 | loss of formaldehyde |

**[O-]/C(ON=S)=C1/C2=N[NH+]21**

| product | barrier (kcal/mol) | reaction energy (kcal/mol) | kind |
|---|---|---|---|
| N#CC(=N)C(=O)ON=S | 1.1 ± 0.6 | -112.5 ± 0.7 |  |

**O=C1S[C@@]2(Cl)C[C@@H]12**

| product | barrier (kcal/mol) | reaction energy (kcal/mol) | kind |
|---|---|---|---|
| O=C=CCC(=S)Cl | 25.0 ± 0.5 | -1.1 ± 0.5 |  |
| O=C=CC1(Cl)CS1 | 46.8 ± 0.5 | +2.9 ± 0.5 |  |
| C=CC(=S)Cl.[C-]#[O+] | 52.3 ± 0.5 | -3.2 ± 0.5 | loss of carbon monoxide |
| O=C1C=C(Cl)CS1 | 52.9 ± 2.1 | -32.2 ± 0.5 |  |
| ClC1=CC1.O=C=S | 61.9 ± 0.5 | +21.1 ± 0.5 | retro-[2+2] cycloaddition |
| OC1=C2CC2(Cl)S1 | 85.7 ± 0.5 | +55.5 ± 0.5 | [1,3] hydrogen shift |

**CCOC1C(=O)CNC=C1N**

| product | barrier (kcal/mol) | reaction energy (kcal/mol) | kind |
|---|---|---|---|
| CCOC1=C([O-])CNC=C1[NH3+] | 70.8 ± 0.8 | +44.1 ± 0.8 | [1,3] hydrogen shift |
| CCOC1C(=N)CNCC1=O | 72.2 ± 0.8 | -0.6 ± 0.8 | [1,3] hydrogen shift |
| CCO/C=C(N)/C=N\CC=O | 78.0 ± 0.8 | +15.6 ± 0.8 |  |
| C=N/C=C(/N)C(C=O)OCC | 79.8 ± 2.1 | +19.6 ± 0.8 |  |

**COCCC(C)Br**

| product | barrier (kcal/mol) | reaction energy (kcal/mol) | kind |
|---|---|---|---|
| Br.C=CCCOC | 51.6 ± 0.5 | +24.8 ± 0.5 | loss of hydrogen bromide |
| Br.C/C=C\COC | 57.4 ± 0.5 | +24.9 ± 0.5 | loss of hydrogen bromide |
| CCC(Br)COC | 64.6 ± 0.5 | +1.6 ± 0.5 |  |
| C=CC(C)Br.CO | 69.3 ± 0.5 | +18.3 ± 0.5 | loss of methanol |
| COCCCCBr | 71.8 ± 0.5 | +2.7 ± 0.5 |  |

**COC1=C(C)N1.CSSC=N**

| product | barrier (kcal/mol) | reaction energy (kcal/mol) | kind |
|---|---|---|---|
| COC1=NC1(C)NCSSC | 15.1 ± 0.8 | -52.2 ± 0.8 | addition |
| C=C1N[C@@]1(OC)[C@@H](N)SSC | 31.1 ± 0.8 | -47.2 ± 0.8 | addition |

**C=NC(O)(NO)NCO**

| product | barrier (kcal/mol) | reaction energy (kcal/mol) | kind |
|---|---|---|---|
| C=N/C(N[O-])=[NH+]\CO.O | 28.7 ± 0.6 | +12.2 ± 0.7 | loss of water |
| C=NC(=O)NO.NCO | 37.0 ± 0.7 | -0.7 ± 0.6 |  |
| C=N/C(=N/O)NCO.O | 38.0 ± 0.6 | +1.1 ± 0.6 | loss of water |
| CNC(O)(NO)NC=O | 42.6 ± 0.7 | -24.3 ± 0.6 |  |
| C=N/C(O)=[NH+]/CO.[NH-]O | 48.6 ± 2.1 | +43.1 ± 2.1 | dissociation |
| C=N/C(=N\CO)NO.O | 58.3 ± 0.6 | +10.3 ± 0.7 | loss of water |

**C=NC1=C(O)CN=C1C**

| product | barrier (kcal/mol) | reaction energy (kcal/mol) | kind |
|---|---|---|---|
| C/N=C1\C(=O)CN=C1C | 32.5 ± 0.6 | -3.4 ± 0.6 | [1,5] hydrogen shift |
| C=NC1=C(C)N=CC1O | 36.6 ± 0.6 | +12.1 ± 0.6 | [1,5] hydrogen shift |
| C=NC1=C(C)NCC1=O | 98.6 ± 0.6 | -8.9 ± 0.6 | [1,5] hydrogen shift |

**C=C(C)O/C=C(\Br)CO**

| product | barrier (kcal/mol) | reaction energy (kcal/mol) | kind |
|---|---|---|---|
| C=C=C.O=CC(Br)CO | 63.6 ± 0.6 | +22.5 ± 0.6 |  |
| C=C(C)O/C=C\Br.C=O | 80.3 ± 0.6 | +21.5 ± 0.6 | loss of formaldehyde |
| C=C(C)OCC1(Br)CO1 | 80.8 ± 0.6 | +11.9 ± 0.6 |  |
| C=C=C.O/C=C(\Br)CO | 81.0 ± 0.7 | +29.2 ± 0.6 |  |
| C#CC.O/C=C(\Br)CO | 84.2 ± 0.6 | +27.8 ± 0.6 |  |

**C[C@@H]1CCC[C@@H]1C=O**

| product | barrier (kcal/mol) | reaction energy (kcal/mol) | kind |
|---|---|---|---|
| C/C=C/CC/C=C\O | 62.7 ± 0.3 | +21.7 ± 0.3 |  |
| CCCC(C)C=C=O | 97.0 ± 0.3 | +14.2 ± 0.3 |  |

**CC1(C(=O)C(=N)F)CS1**

| product | barrier (kcal/mol) | reaction energy (kcal/mol) | kind |
|---|---|---|---|
| C/C(=C/S)C(=O)C(=N)F | 54.4 ± 2.1 | +1.3 ± 0.6 |  |
| CC1(C(=O)C#N)CS1.F | 55.6 ± 0.6 | +6.0 ± 0.6 | loss of hydrogen fluoride |
| CC(C=S)C(=O)C(=N)F | 59.0 ± 0.6 | +3.6 ± 0.6 |  |
| C=C(CS)C(=O)C(=N)F | 60.3 ± 2.1 | +4.6 ± 0.6 |  |
| CCC(=S)C(=O)C(=N)F | 72.0 ± 2.1 | +4.1 ± 0.6 |  |

**CC1(Br)C=C1N.CC1OC=CS1**

| product | barrier (kcal/mol) | reaction energy (kcal/mol) | kind |
|---|---|---|---|
| C[C@@H]1O[C@@H]([C@@H]2C(=N)[C@]2(C)Br)CS1 | 43.0 ± 0.8 | -28.0 ± 0.8 | addition |
| C[C@@H]1OC[C@H](C[C@]2(Br)C=C2N)S1 | 95.9 ± 0.9 | -25.5 ± 0.8 | addition |